[3,3] sigmatropic shift, calculated reaction energy and barrier (gas phase, electronic energies; ±3 kJ/mol)

reaction energy, barrier in kJ/mol
- C=C(Br)OCC(C)=O → C=C(C)OCC(=O)Br: -37, 165
- CC1(O/N=C(/F)Cl)C=C1 → CC1=C[C@@H]1[C@](F)(Cl)N=O: 12, 154
- C#CC(=O)C(C=O)N=C=O → O=C=C=CO/C=C\N=C=O: 22, 167
- CC(C)=C(C)COC#N → C=C(C)C(C)(C)N=C=O: -110, 63
- N#COC1C(=O)OC1=S → O=C=NSC1=CC(=O)O1: -24, 129
- C#COC(=S)C=C(C)C → CC(C)(C=C=O)C=C=S: -113, 120